Calculated reactions, lowest barriers found (gas phase, electronic energies; reactants and products apart; from a machine-learned potential)

Start: C=COC.CCO
1. CCOC(C)OC; barrier 189 ± 1 kJ/mol   ΔE -86 ± 1 kJ/mol
2. CCOCCOC; barrier 278 ± 1 kJ/mol   ΔE -40 ± 1 kJ/mol
3. C=CO.CCOC; barrier 297 ± 1 kJ/mol   ΔE 0 ± 1 kJ/mol
4. CO[C@@H](C)[C@@H](C)O; barrier 375 ± 1 kJ/mol   ΔE -109 ± 1 kJ/mol
5. CO[C@@H](C)[C@H](C)O; barrier 376 ± 2 kJ/mol   ΔE -112 ± 1 kJ/mol

* * *

Start: O=CCOC(=S)CCl
1. OC1CO/C(=C\Cl)S1; barrier 186 ± 3 kJ/mol   ΔE 1 ± 2 kJ/mol
2. SC1(CCl)OC=CO1; barrier 190 ± 2 kJ/mol   ΔE 30 ± 3 kJ/mol
3. O=C(CCl)SC1CO1; barrier 191 ± 3 kJ/mol   ΔE 42 ± 2 kJ/mol
4. O=CCSC(=O)CCl; barrier 202 ± 2 kJ/mol   ΔE -54 ± 2 kJ/mol
5. O/C=C/OC(=S)CCl; barrier 296 ± 2 kJ/mol   ΔE 41 ± 2 kJ/mol
6. Cl/C=C1\OCCOS1; barrier 318 ± 2 kJ/mol   ΔE 91 ± 2 kJ/mol
7. Cl/C=C1/OCCOS1; barrier 325 ± 2 kJ/mol   ΔE 97 ± 2 kJ/mol

* * *

Start: C[SiH2]NCN(C)N
1. C=N.C[SiH2]N(C)N; barrier 188 ± 2 kJ/mol   ΔE 98 ± 2 kJ/mol
2. CN(N)C=N.C[SiH3]; barrier 278 ± 2 kJ/mol   ΔE 132 ± 2 kJ/mol
3. C=N[SiH2]C.CNN; barrier 373 ± 2 kJ/mol   ΔE 113 ± 2 kJ/mol

* * *

Start: C=CC(=C)C.NC(=O)CO
1. CC1=CCOC(N)(CO)C1; barrier 165 ± 3 kJ/mol   ΔE -43 ± 3 kJ/mol
2. C/C=C(/C)CC(O)C(N)=O; barrier 172 ± 9 kJ/mol   ΔE -103 ± 3 kJ/mol
3. CC1=CCC(N)(CO)OC1; barrier 187 ± 3 kJ/mol   ΔE -39 ± 3 kJ/mol
4. C=CC(C)(C)OCC(N)=O; barrier 221 ± 3 kJ/mol   ΔE -57 ± 3 kJ/mol
5. C=C=C(C)CC(N)(O)CO; barrier 224 ± 3 kJ/mol   ΔE 58 ± 3 kJ/mol
6. C=C(C)C(C)NC(=O)CO; barrier 261 ± 3 kJ/mol   ΔE -74 ± 3 kJ/mol
7. C=C(C)CCNC(=O)CO; barrier 294 ± 3 kJ/mol   ΔE -67 ± 3 kJ/mol